Computed reactions, easiest found (electronic energies, gas phase; products in contact; ±0.7 kcal/mol)

reaction, barrier, reaction energy (kcal/mol)
CC([O-])(OO)OCC(N)=O >> CC(=O)O/C=C(\N)[O-].OO  32.8  29.5
CC([O-])(OO)OCC(N)=O >> C.NC(=O)COC(=O)O[O-]  47.6  12.7
CC([O-])(OO)OCC(N)=O >> CC1(O)NC(=O)CO1.[O-]O  77.7  44.5